Loss of hydrogen chloride, calculated reaction energy (electronic energies, gas phase; products apart; closed-shell steps only; from a machine-learned potential, ±0.6 kcal/mol)

reaction energy in kcal/mol
C[C@@H]1[C@@H](O)C[C@@]1(N)Cl | C[C@H]1C(=N)C[C@@H]1O.Cl | 18.7
C/C(N)=C(/CSP)C(C)(N)Cl | CC(=N)/C(CSP)=C(\C)N.Cl | 10.0
C/C=C(\Cl)CC(C)Cl | C/C=C(Cl)/C=C/C.Cl | 16.6
FC(Cl)/C=C1/CN1 | Cl.F/C=C/C1=NC1 | 11.3
CC(=O)C(=N)C(C)Cl | C=CC(=N)C(C)=O.Cl | 20.3
CN(O)/C=C/CCCl | C=C/C=C/N(C)O.Cl | 14.6